Calculated barriers (electronic energies, gas phase; relative to separate molecules; closed-shell steps only; machine-learned potential, ±0.6 kcal/mol)

Reactant: C1CC(C2CO2)C1.NN
Product: NNCC(O)C1CCC1
Barrier: 50.9 kcal/mol